Easiest reactions found, calculated (gas phase, electronic energies; products apart; closed-shell steps only)

C#CC1=C2CBSC1NO2

| product | barrier (kJ/mol) | reaction energy (kJ/mol) |
|---|---|---|
| C#Cc1c[nH+]oc1CB[S-] | 36 ± 3 | -21 ± 3 |
| C#C[C@@]12N[C@@H]1SBCC2=O | 66 ± 9 | -191 ± 3 |
| C=C1ONC2SBC=C=C12 | 96 ± 3 | -44 ± 3 |
| C=C=C1C2=CBSC1NO2 | 229 ± 3 | +76 ± 3 |

---

C=CCC=C=CCC

| product | barrier (kJ/mol) | reaction energy (kJ/mol) |
|---|---|---|
| C#CC(CC)CC=C | 148 ± 1 | +6 ± 1 |
| CC/C=C1/C[C@@H]2C[C@H]12 | 161 ± 2 | -1 ± 1 |
| C#CCCC=C.C=C | 249 ± 2 | +117 ± 1 |
| C#CCCC.C=C=C | 294 ± 1 | +150 ± 1 |
| C=CC1C=C1CCC | 314 ± 8 | +66 ± 1 |

---

CC(=O)OC=C=CCCO

| product | barrier (kJ/mol) | reaction energy (kJ/mol) |
|---|---|---|
| C=C=O.O=C/C=C\CCO | 235 ± 2 | +52 ± 2 |
| CC(=O)O/C=C\C1CCO1 | 268 ± 2 | -22 ± 2 |
| CC(=O)O/C=C1/CCCO1 | 277 ± 2 | -112 ± 2 |
| C=CC=C=COC(C)=O.O | 286 ± 2 | +37 ± 2 |
| CC(=O)OC1C=CCCO1 | 307 ± 2 | -135 ± 2 |
| C=C=O.OC=C=CCCO | 316 ± 2 | +151 ± 2 |
| O=C1CC(CCCO)=CO1 | 382 ± 2 | -126 ± 2 |
| C=O.CC=C=COC(C)=O | 406 ± 2 | +78 ± 2 |

---

CP(C)C=C=CB(O)O

| product | barrier (kJ/mol) | reaction energy (kJ/mol) |
|---|---|---|
| C#CCB(O)O.C=PC | 205 ± 3 | +153 ± 3 |
| C=C=CP(C)C.O=BO | 280 ± 3 | +137 ± 3 |
| C/P=C\C(C)=C/B(O)O | 331 ± 3 | -18 ± 3 |
| C.C/P=C/C#CB(O)O | 331 ± 3 | +97 ± 3 |